Easiest reactions found, calculated (gas phase, electronic energies; products apart; closed-shell steps only; ±0.9 kcal/mol)

reactant: C=CC(OC(=O)CCCl)S(C)(=O)=O
product: CS(=O)(=O)/C=C/COC(=O)CCCl
barrier: 51.2 kcal/mol
reaction energy: 0.3 kcal/mol

reactant: C=CC(OC(=O)CCCl)S(C)(=O)=O
product: C=CC1OC(O)(CCCl)OS1(=C)=O
barrier: 61.5 kcal/mol
reaction energy: 54.7 kcal/mol

reactant: C=CC(OC(=O)CCCl)S(C)(=O)=O
product: C=C=CS(C)(=O)=O.O=C(O)CCCl
barrier: 66.7 kcal/mol
reaction energy: 25.6 kcal/mol

reactant: C=CC(OC(=O)CCCl)S(C)(=O)=O
product: C=CC(O)S(C)(=O)=O.O=C=CCCl
barrier: 76.4 kcal/mol
reaction energy: 36.4 kcal/mol

reactant: C=CC(OC(=O)CCCl)S(C)(=O)=O
product: C/C=C(/OC(=O)CCCl)S(C)(=O)=O
barrier: 80.9 kcal/mol
reaction energy: 1.1 kcal/mol

reactant: C=CC(OC(=O)CCCl)S(C)(=O)=O
product: C/C=C(\OC(=O)CCCl)S(C)(=O)=O
barrier: 89.6 kcal/mol
reaction energy: -0.8 kcal/mol

* * *

reactant: C=CC(Cl)OC(=O)CNC(C)=O
product: CC(=O)NCC(=O)OC/C=C/Cl
barrier: 46.1 kcal/mol
reaction energy: 0.0 kcal/mol

reactant: C=CC(Cl)OC(=O)CNC(C)=O
product: C=C=CCl.CC(=O)NCC(=O)O
barrier: 69.4 kcal/mol
reaction energy: 27.9 kcal/mol

reactant: C=CC(Cl)OC(=O)CNC(C)=O
product: C=CC(O)Cl.CC(=O)NC=C=O
barrier: 78.6 kcal/mol
reaction energy: 41.2 kcal/mol

reactant: C=CC(Cl)OC(=O)CNC(C)=O
product: C.C=CC(Cl)OC(=O)CN=C=O
barrier: 87.9 kcal/mol
reaction energy: 19.2 kcal/mol

* * *

reactant: CCCO/C(C)=C(/N)N(C)N
product: C/C([O-])=C(\N)[NH+](C)N.C=CC
barrier: 59.7 kcal/mol
reaction energy: 28.1 kcal/mol